Lowest calculated barriers found (gas phase, no zero-point energy)

**C=C1O/C(=C(\Cl)OC)C1=C**

| product | barrier (eV) | reaction energy (eV) | kind |
|---|---|---|---|
| C=C1OC(C)(C(=O)Cl)C1=C | 2.09 ± 0.09 | -1.43 ± 0.03 | [1,3] shift of a group |
| C#CC(=C)/C(O)=C(/Cl)OC | 3.25 ± 0.03 | 0.06 ± 0.03 |  |